Computed reactions, easiest found (gas phase, no zero-point energy; relative to the pair in contact; products in contact; ±0.6 kcal/mol)

reaction, barrier, reaction energy (kcal/mol)
C[S-].ClC/C=C/C1CC1 -> CSC/C=C/C1CC1.[Cl-] | 5 | -36
C[S-].ClC/C=C/C1CC1 -> C=C=CC1CC1.CS.[Cl-] | 35 | -4
C[S-].ClC/C=C/Oc1ccccc1 -> C=CC(Oc1ccccc1)SC.[Cl-] | 11 | -31
C[S-].ClC/C=C/Oc1ccccc1 -> CS/C=C/Oc1ccccc1.[CH2-]Cl | 54 | 48
C[S-].ClC/C=C/Oc1ccccc1 -> CSC(C=O)CCl.[c-]1ccccc1 | 58 | 35
C[S-].ClC/C=C/Oc1ccccc1 -> CS/C=C/C=C\C=[C-]\O/C=C/CCl | 72 | 55
CC(=O)/C=C/CCl.C[S-] -> C=CC(SC)C(C)=O.[Cl-] | 5 | -29
CC(=O)/C=C/CCl.C[S-] -> C/C([O-])=C/C=C/Cl.CS | 13 | 4
C[S-].O/C=C/CCl -> C=CC=O.CS.[Cl-] | 3 | -11
C[S-].O/C=C/CCl -> CSC/C=C/O.[Cl-] | 21 | -16
C=C(C)/C=C/CCl.C[S-] -> C=C(C)/C=C/CSC.[Cl-] | 5 | -31
C=C(C)/C=C/CCl.C[S-] -> C=CC(SC)C(=C)C.[Cl-] | 8 | -32
C=C(C)/C=C/CCl.C[S-] -> C=C(C)[CH-]/C=C/Cl.CS | 18 | 18
C=C(C)/C=C/CCl.C[S-] -> C=C=CC(=C)C.CS.[Cl-] | 20 | -6
C[S-].FC(F)(F)O/C=C/CCl -> CSC/C=C/OC(F)(F)F.[Cl-] | 4 | -38
C[S-].FC(F)(F)O/C=C/CCl -> CS/C=C\CCl.[O-]C(F)(F)F | 29 | -38
C[S-].FC(F)(F)O/C=C/CCl -> C=CC=O.CSC(F)(F)F.[Cl-] | 56 | -17
CS/C=C/CCl.C[S-] -> CS/C=C/CSC.[Cl-] | 11 | -26
CS/C=C/CCl.C[S-] -> C=CC(SC)SC.[Cl-] | 14 | -22
CS/C=C/CCl.C[S-] -> CSC.[S-]/C=C/CCl | 22 | -10
C=[NH2+].F/C=C/CCl -> [NH3+]CC(F)/C=C/Cl | 22 | -24
C=[NH2+].F/C=C/CCl -> F[C@H]1[NH2+]C[C@@H]1CCl | 24 | -22
C=[NH2+].F/C=C/CCl -> C[NH2+]C(F)/C=C/Cl | 26 | -19
C=[NH2+].F/C=C/CCl -> C=[NH+]C(F)CCCl | 38 | -19